Easiest computed reactions found for O=C/C=C/C(F)(F)F, by partner (gas phase, electronic energies; relative to separate molecules; closed-shell steps only; ±3 kJ/mol)

| partner | products | barrier (kJ/mol) | reaction energy (kJ/mol) |
|---|---|---|---|
| methanethiol | CSC(/C=C\O)C(F)(F)F | 77 | -70 |
| phosphine | O=CCC(P)C(F)(F)F | 151 | -104 |
| pyrrole | O=C[C@H]1[C@H](C(F)(F)F)[C@H]2C=C[C@@H]1N2 | 66 | -24 |
| trimethylamine | COC(/C=C/C(F)(F)F)N(C)C | 243 | -33 |
| methanol | COC(/C=C\O)C(F)(F)F | 89 | -43 |
| hydrazoic acid | O=C[C@H]1N=NN[C@@H]1C(F)(F)F | 75 | -95 |
| formic acid | O[C@H]1OC=C[C@H](C(F)(F)F)O1 | 128 | -16 |
| hydrogen bromide | O/C=C\C(Br)C(F)(F)F | 54 | -46 |